Lowest calculated barriers found (gas phase, electronic energies; relative to separate molecules; from a machine-learned potential, ±4 kJ/mol)

# C=C(F)C(C)C.O=C1C2CCN12
→ CC(C)=C(F)C[C@@]1(O)[C@@H]2CCN21: Ea = 108 kJ/mol, ΔE = -107 kJ/mol